Isomers by computed energy, eV (electronic energies, gas phase; best shapes found; machine-learned potential)

C/C([O-])=C/C(=O)CC(N)=O < CC(=O)CC(=O)/C=C(\N)[O-] < C=C([O-])CC(=O)CC(N)=O < C/C([O-])=C/C(=O)CC(=N)O < C=C([O-])C(C(C)=O)C(N)=O < CC(=O)CC(=O)CC(=N)[O-]
0.00, 0.17 ± 0.03, 0.60 ± 0.03, 0.71 ± 0.03, 0.72 ± 0.03, 0.75 ± 0.03

O=C1S/C(=C\O)C1F < O=C1SC(CO)=C1F < O=C=C(F)C(=S)CO < O=C/C(F)=C1/SC1O
0.00, 0.47 ± 0.02, 0.74 ± 0.02, 0.77 ± 0.02

CCC1(C=O)OB1C < CBOC(=C=O)CC < CCC12O[B-]1(C)C2=[OH+] < C=[B-]1[O+]=C(CC)C1O
0.00, 0.37 ± 0.03, 0.49 ± 0.02, 1.95 ± 0.03

C=C=C1N=C(C)C1C < C=C=C=N/C(C)=C/C < C=C1[C]N=C(C)C1C < CC/C(C)=N\C1=C=C1
0.00, 0.13 ± 0.02, 1.03 ± 0.09, 1.32 ± 0.02

O=C(F)C1=NOCCC1=O < O=C(F)C1=NOCC=C1O < C=CC(=O)/C(=N\O)C(=O)F < O=C(F)C1=NO[C@H]2C[C@@]12O < C=CC(=O)C(N=O)C(=O)F < O=C(F)[N+]1=C=C([O-])CCO1 < O=C1CCON2C(=O)C12F
0.00, 0.13 ± 0.03, 0.34 ± 0.03, 0.59 ± 0.03, 1.10 ± 0.03, 1.88 ± 0.03, 1.94 ± 0.03

C=C=NCN/C=N/C < C=C=NCN/C=N\C < C=C=NCNCN=C < C#CNCNCN=C < C=C=NN(C)CN=C < C#CN1CNCN1C < C[N+]12C=[C-]N1CNC2
0.00, 0.28 ± 0.03, 0.63 ± 0.03, 1.20 ± 0.03, 1.44 ± 0.03, 1.74 ± 0.03, 3.33 ± 0.03